Calculated reactions, lowest barriers found (electronic energies, gas phase; products apart; closed-shell steps only; from a machine-learned potential)

Reactions of COC(=O)CC(C#N)NC(C)=O
* C=C=O.COC(=O)CC(N)C#N, barrier 330 ± 4 kJ/mol, energy change +174 ± 4 kJ/mol
* C.COC(=O)CC(C#N)N=C=O, barrier 370 ± 4 kJ/mol, energy change +82 ± 4 kJ/mol

Reactions of N#CC(CN)CC(N)=O
* N#CC(CN)CC(=N)O, barrier 203 ± 3 kJ/mol, energy change +53 ± 3 kJ/mol
* C=N.N=C=CCC(N)=O, barrier 234 ± 3 kJ/mol, energy change +209 ± 3 kJ/mol
* C=C(C#N)CC(N)=O.N, barrier 236 ± 3 kJ/mol, energy change +65 ± 3 kJ/mol
* N#CC(/C=C(\N)O)CN, barrier 269 ± 3 kJ/mol, energy change +102 ± 3 kJ/mol
* N=C1NC(=O)CC1CN, barrier 333 ± 3 kJ/mol, energy change -23 ± 3 kJ/mol
* CC(C#N)CN.N=C=O, barrier 367 ± 3 kJ/mol, energy change +66 ± 3 kJ/mol
* C=N.N#CCCC(N)=O, barrier 438 ± 3 kJ/mol, energy change +97 ± 3 kJ/mol

Reactions of CC(C#N)C#N
* C=CC#N.[C-]#[NH+], barrier 442 ± 2 kJ/mol, energy change +164 ± 2 kJ/mol
* N#CC1CC1=N, barrier 478 ± 2 kJ/mol, energy change +143 ± 2 kJ/mol
* CC1N=C1C#N, barrier 486 ± 9 kJ/mol, energy change +167 ± 2 kJ/mol
* [C-]#[N+]CCC#N, barrier 506 ± 2 kJ/mol, energy change +75 ± 2 kJ/mol

Reactions of CC#CCCC#N
* C=C=NC(C)=C=C, barrier 230 ± 2 kJ/mol, energy change +134 ± 2 kJ/mol
* C=C=C(C)C1=NC1, barrier 304 ± 2 kJ/mol, energy change +162 ± 2 kJ/mol
* CC#CCC1C=N1, barrier 374 ± 9 kJ/mol, energy change +187 ± 2 kJ/mol
* CC#CCC=C=N, barrier 397 ± 2 kJ/mol, energy change +118 ± 2 kJ/mol
* C/C=C1\CC1C#N, barrier 399 ± 2 kJ/mol, energy change +31 ± 2 kJ/mol
* C#C/C(C)=N\C=C, barrier 413 ± 2 kJ/mol, energy change +95 ± 2 kJ/mol
* CC1=CCC=C=N1, barrier 443 ± 9 kJ/mol, energy change +126 ± 2 kJ/mol

Reactions of N#CCCCCO
* N=CCCCC=O, barrier 247 ± 2 kJ/mol, energy change +38 ± 2 kJ/mol
* C=CCCC#N.O, barrier 296 ± 2 kJ/mol, energy change +53 ± 2 kJ/mol
* C=C=N.C=CCO, barrier 303 ± 2 kJ/mol, energy change +217 ± 2 kJ/mol
* OCCCC1C=N1, barrier 378 ± 9 kJ/mol, energy change +191 ± 2 kJ/mol
* OCC1CC[C]N1, barrier 384 ± 2 kJ/mol, energy change +159 ± 2 kJ/mol
* N=C=CCCCO, barrier 393 ± 2 kJ/mol, energy change +115 ± 2 kJ/mol
* C=O.CCCC#N, barrier 395 ± 2 kJ/mol, energy change +78 ± 2 kJ/mol
* N=C1CCCC1O, barrier 401 ± 3 kJ/mol, energy change -6 ± 2 kJ/mol
* OC1=NCCCC1, barrier 428 ± 2 kJ/mol, energy change -50 ± 2 kJ/mol
* C/C=C/CO.[C-]#[NH+], barrier 451 ± 2 kJ/mol, energy change +188 ± 2 kJ/mol
* N=C1CC1CCO, barrier 489 ± 2 kJ/mol, energy change +154 ± 2 kJ/mol

Reactions of COCC(C#N)CS
* C=S.COCC=C=N, barrier 243 ± 2 kJ/mol, energy change +227 ± 2 kJ/mol
* COCC1[C]NSC1, barrier 263 ± 2 kJ/mol, energy change +176 ± 2 kJ/mol
* COCC1CSC1=N, barrier 278 ± 2 kJ/mol, energy change +33 ± 2 kJ/mol
* COCC1(CS)C=N1, barrier 368 ± 9 kJ/mol, energy change +176 ± 2 kJ/mol

Reactions of CCCC(C#N)COC
* C=C(C#N)CCC.CO, barrier 276 ± 3 kJ/mol, energy change +63 ± 3 kJ/mol
* C=CC.COCC=C=N, barrier 306 ± 3 kJ/mol, energy change +215 ± 3 kJ/mol
* C.CCCC(C#N)C=O, barrier 379 ± 9 kJ/mol, energy change +8 ± 3 kJ/mol
* CCCC(=C=N)COC, barrier 385 ± 3 kJ/mol, energy change +112 ± 3 kJ/mol
* CCCC1COCC1=N, barrier 406 ± 3 kJ/mol, energy change +1 ± 3 kJ/mol
* [C-]#[N+]C(CC)CCOC, barrier 431 ± 3 kJ/mol, energy change +91 ± 3 kJ/mol

Reactions of N#CC(CC=O)C1CC1
* N#CC(/C=C/O)C1CC1, barrier 299 ± 3 kJ/mol, energy change +39 ± 3 kJ/mol
* C=C(C#N)C1CC1.C=O, barrier 320 ± 3 kJ/mol, energy change +126 ± 3 kJ/mol
* O=C1CC(C2CC2)[C]N1, barrier 349 ± 3 kJ/mol, energy change +102 ± 3 kJ/mol
* C1=CC1.N=C=CCC=O, barrier 376 ± 3 kJ/mol, energy change +330 ± 3 kJ/mol
* O=CC[C@@H]1[C]N[C@@H]2C[C@H]12, barrier 401 ± 3 kJ/mol, energy change +171 ± 3 kJ/mol
* N=C1[C@@H](C=O)[C@H]1C1CC1, barrier 405 ± 9 kJ/mol, energy change +155 ± 3 kJ/mol